Lowest calculated barriers found (electronic energies, gas phase; relative to separate molecules; products apart, ions in contact; closed-shell steps only; from a machine-learned potential)

product, barrier, reaction energy (eV)

C=C(/C=C/N)OCC
C=C.CC(=O)/C=C/N	2.06 ± 0.02	0.22 ± 0.02  (loss of ethylene)
C=C=CCN.CC=O	2.94 ± 0.03	1.31 ± 0.02  (loss of acetaldehyde)
C=C.C=C(O)/C=C/N	3.04 ± 0.02	0.80 ± 0.02  (loss of ethylene)
CCO/C(C)=C\C=N	3.41 ± 0.03	0.01 ± 0.02  ([1,5] hydrogen shift)
CCO/C(C)=C/C=N	3.69 ± 0.03	-0.14 ± 0.02  ([1,5] hydrogen shift)

* * *

CC(=S)N1ON1C.C[C@@H](Cl)[C@@H](O)F
C[C@@H](Cl)[C@H](F)O[C@](C)(S)N1ON1C	1.58 ± 0.04	-0.40 ± 0.04  (addition)

* * *

CSC1=NC=CC1C
CSC1N=CC=C1C	1.32 ± 0.02	0.10 ± 0.02  ([1,5] hydrogen shift)
CSC1=C(C)CC=N1	1.40 ± 0.02	0.10 ± 0.02  ([1,5] hydrogen shift)
CSC1(C)C=CC=N1	1.94 ± 0.02	0.15 ± 0.02  ([1,5] shift of a group)
CSC1=CC(C)C=N1	2.27 ± 0.02	0.24 ± 0.02  ([1,5] shift of a group)
C[C@@H]1CC=N[C@]12CS2	3.16 ± 0.02	0.15 ± 0.02

* * *

CSC(S)CCO
CS.OCCC=S	1.77 ± 0.02	0.92 ± 0.02  (loss of methanethiol)
CS/C=C\CO.S	2.64 ± 0.02	0.91 ± 0.02  (loss of hydrogen sulfide)
CS/C=C/CO.S	2.64 ± 0.02	0.84 ± 0.02  (loss of hydrogen sulfide)
C=CC(S)SC.O	3.01 ± 0.02	0.57 ± 0.02  (loss of water)
CCO.CSC=S	3.48 ± 0.02	0.58 ± 0.02  (loss of ethanol)
CSC(CO)CS	4.01 ± 0.02	-0.03 ± 0.02
C=O.CSC(C)S	4.13 ± 0.02	0.81 ± 0.02  (loss of formaldehyde)
C=CS.C=[OH+].C[S-]	4.28 ± 0.09	4.11 ± 0.09

* * *

O=C(O)C1=C(O)N[C@@H]1[C@H](F)S
O.O=C=C1C(=O)N[C@@H]1[C@H](F)S	0.98 ± 0.03	0.84 ± 0.03  (loss of water)
O=C(O)[C@@H]1[C@@H]2N[C@@]1(O)S[C@H]2F	1.16 ± 0.03	-0.23 ± 0.03
N=C(O)/C(=C\C(F)S)C(=O)O	1.35 ± 0.03	-0.63 ± 0.03  (ring opening)
OC(O)=C1[C@@H]2N[C@@]1(O)S[C@H]2F	1.85 ± 0.03	1.14 ± 0.03
F.O=C(O)C1=C(O)NC1C=S	2.05 ± 0.03	0.51 ± 0.03  (loss of hydrogen fluoride)
N[C@@H](C(=C=O)C(=O)O)[C@H](F)S	2.65 ± 0.03	-0.32 ± 0.03

* * *

C=C=C=C(CC)C(C)O
CC#C/C(CC)=C(\C)O	2.62 ± 0.02	-0.75 ± 0.02  ([1,5] hydrogen shift)
CC#C/C(=C\C)C(C)O	2.71 ± 0.02	-0.57 ± 0.02  ([1,5] hydrogen shift)
CC#C[C@@]1(CC)O[C@H]1C	2.81 ± 0.02	-0.03 ± 0.02
C=C=C=CCC.CC=O	3.66 ± 0.02	0.69 ± 0.02  (loss of acetaldehyde)
C.C=C=C=C(C=O)CC	3.86 ± 0.02	0.35 ± 0.02  (loss of methane)

* * *

OC1=CC(Cl)(CF)CN1
[O-]C1=CC(Cl)(CF)C[NH2+]1	1.93 ± 0.03	0.42 ± 0.03  ([1,3] hydrogen shift)
O=C1CC(Cl)(CF)CN1	2.21 ± 0.03	-1.01 ± 0.03  ([1,3] hydrogen shift)
[OH2+]C1=CC(Cl)(CF)C[N-]1	3.26 ± 0.03	3.03 ± 0.03  ([1,3] hydrogen shift)
OC1=NCC(Cl)(CF)C1	3.27 ± 0.03	-0.60 ± 0.03
C/N=C(O)\C=C(/Cl)CF	4.63 ± 0.03	0.42 ± 0.03

* * *

CCC1=CCCN(O)C1Br
CCC1=CCC[NH+]([O-])C1Br	2.24 ± 0.03	0.96 ± 0.03  ([1,2] hydrogen shift)
C=C/C(=C/Br)CC.C=NO	2.67 ± 0.03	1.59 ± 0.03  (retro-[4+2] cycloaddition)
CC/C(=C\Br)CC/C=N\O	3.67 ± 0.03	0.54 ± 0.03
CC/C(=C/CCN=O)CBr	4.91 ± 0.03	1.21 ± 0.03
CC/C=C(/CC)C(Br)N=O	5.21 ± 0.03	1.25 ± 0.03